Calculated reaction path (gas phase, no zero-point energy; ±0.5 kcal/mol)

PC1=NC2CN2O1 → C=N/C=N\C(=O)P

Reactant (Å):
P 0.329 2.582 -0.813
C 0.053 0.951 -0.035
N -1.069 0.413 0.237
C -0.746 -0.807 0.915
C 0.054 -1.777 0.146
N 0.740 -0.873 1.103
O 1.180 0.322 0.393
H 1.300 2.117 -1.724
H -0.743 2.458 -1.716
H -1.368 -1.089 1.749
H 0.109 -2.809 0.457
H 0.199 -1.574 -0.905

Transition state (Å), 31 kcal/mol above it:
P 0.178 2.591 -0.892
C 0.107 0.923 -0.129
N -0.984 0.185 -0.294
C -0.933 -0.744 0.717
C 0.399 -1.924 0.459
N 0.283 -0.891 1.359
O 1.049 0.614 0.683
H 1.484 2.457 -1.404
H -0.464 2.199 -2.082
H -1.835 -1.029 1.238
H 0.786 -2.855 0.853
H 0.383 -1.784 -0.612

Product (Å), at -36 kcal/mol:
P 0.403 2.145 -1.217
C 0.230 1.279 0.421
N -1.044 0.729 0.626
C -1.223 -0.501 0.893
C 0.458 -1.817 0.020
N -0.249 -1.492 1.021
O 1.078 1.361 1.276
H 1.708 1.666 -1.443
H -0.234 1.156 -1.995
H -2.228 -0.842 1.119
H 1.229 -2.567 0.147
H 0.326 -1.374 -0.969

Bond lengths, start to saddle to product (Å; atoms in order): C4–C5 1.47, 1.80, 2.31; N6–O7 1.46, 1.82, 3.16